Calculated reactions, lowest barriers found (gas phase, electronic energies; products apart, ions in contact; closed-shell steps only)

{"reactant": "C=CO[C@@]1(C)C[C@@]1(C)N", "reactions_kcal_mol": [{"product": "C=C(C)C(C)=N.C=CO", "barrier": 39.4, "reaction_energy": -1.8, "error": 0.6}, {"product": "C=C1CC1(C)N.CC=O", "barrier": 56.2, "reaction_energy": 18.4, "error": 0.6, "type": "loss of acetaldehyde"}, {"product": "CC1=CC1(C)N.CC=O", "barrier": 59.1, "reaction_energy": 26.7, "error": 0.6, "type": "loss of acetaldehyde"}, {"product": "C=C[OH+][C-](C)CC(C)=N", "barrier": 61.3, "reaction_energy": 60.9, "error": 0.6}, {"product": "C=CO[C@@]1(C)[CH-][C@@]1(C)[NH3+]", "barrier": 68.3, "reaction_energy": 59.8, "error": 0.6, "type": "[1,3] hydrogen shift"}, {"product": "C=COC1(C)CC1=C.N", "barrier": 73.0, "reaction_energy": 27.8, "error": 0.6, "type": "loss of ammonia"}, {"product": "C[C@@]12C[C@]1(C)OCCN2", "barrier": 103.3, "reaction_energy": -8.9, "error": 0.6}]}
{"reactant": "N[C@@H]1[C@@H]2C[C@H]1[C@@H](O)C2", "reactions_kcal_mol": [{"product": "N[C@H]1C=CC[C@H]1CO", "barrier": 76.2, "reaction_energy": -11.4, "error": 2.1}, {"product": "N[C@H]1[C@@H]2C=C[C@H]1C2.O", "barrier": 77.4, "reaction_energy": 25.1, "error": 0.6, "type": "loss of water"}, {"product": "N[C@H]1CC[C@@H]1CC=O", "barrier": 83.6, "reaction_energy": -2.5, "error": 0.6}, {"product": "[NH3+][CH-][C@@H]1C=C[C@@H](O)C1", "barrier": 87.3, "reaction_energy": 54.9, "error": 0.6}]}
{"reactant": "CCC/C(O)=[O+]\\C", "reactions_kcal_mol": [{"product": "CCCC#[O+].CO", "barrier": 47.2, "reaction_energy": 18.6, "error": 0.3, "type": "loss of methanol"}, {"product": "CCCCC(O)=[OH+]", "barrier": 60.5, "reaction_energy": -5.6, "error": 0.3}]}